Computed reactions, easiest found (gas phase, no zero-point energy; products apart; closed-shell steps only; machine-learned potential, ±3 kJ/mol)

Reactant: C/N=C(\COC(C)=O)OC
Product: CC(=O)OCC(=O)N(C)C
Barrier: 232 kJ/mol
Reaction energy: -78 kJ/mol

Reactant: C/N=C(\COC(C)=O)OC
Product: C=N[C@]1(OC)CO[C@@H](C)O1
Barrier: 242 kJ/mol
Reaction energy: +84 kJ/mol

Reactant: C/N=C(\COC(C)=O)OC
Product: C=NC(=C)OC.CC(=O)O
Barrier: 318 kJ/mol
Reaction energy: +77 kJ/mol

Reactant: C/N=C(\COC(C)=O)OC
Product: CN=C=COC(C)=O.CO
Barrier: 338 kJ/mol
Reaction energy: +173 kJ/mol